Calculated barriers for different R in [R]C=CC(C)=O with silane (addition) (electronic energies, gas phase; relative to separate molecules; closed-shell steps only; lowest routes found; machine-learned potential, ±0.6 kcal/mol)

R = oxiranyl: CC(=O)/C=C/C1CO1.[SiH4] → CC(=O)[C@@H]([SiH3])C[C@H]1CO1

barrier, reaction energy (kcal/mol)
R = isopropyl, 44, -28
R = H, 45, -31
R = chloromethyl, 45, -31
R = oxiranyl, 46, -28
R = cyanomethyl, 48, -32
R = mercapto, 48, -27
R = 2-furyl, 57, -25